C=C[SiH3] with 6 partners: lowest computed barriers found (gas phase, electronic energies; reactants and products apart)

barrier and reaction energy in kJ/mol
formonitrile oxide → [SiH3]C1CC=NO1   43 ± 2   -177 ± 2
methylenetrimethylphosphorane → CP1(C)(C)CCC1[SiH3]   73 ± 2   -55 ± 2
2-methoxybutadiene → COC1=CCC([SiH3])CC1   95 ± 3   -179 ± 3
phenol → O[C@@]12C=C[C@@H](C=C1)C[C@H]2[SiH3]   133 ± 3   20 ± 3
pyrrole → C=C[SiH2]C1C=CCN1   166 ± 2   4 ± 2
hydroxylamine → C=C[SiH2]ON.[H][H]   166 ± 1   -71 ± 2